Loss of ethane, calculated (gas phase, electronic energies; products apart; closed-shell steps only)

(barrier, reaction energy; eV)
CCN/C=C(/N)NC | C/N=C(\N)C=N.CC | 2.55 ± 0.09 | -0.05 ± 0.02
CCS/C(=N\O)C(C)C | CC.CC(C)C(=S)N=O | 3.11 ± 0.09 | 1.69 ± 0.03
CCC(NC)PC | CC.CN/C=P/C | 3.41 ± 0.09 | 0.66 ± 0.02
CCC1(C=N)CCCO1 | CC.N=C=C1CCCO1 | 3.72 ± 0.09 | 1.68 ± 0.03
CC[C@@](C)(O)[C@@](C)(CO)OC | CC.COC(C)(CO)C(C)=O | 3.80 ± 0.02 | 0.35 ± 0.02
C/C=N/COC(N)OCC | C/C=N/COC(N)=O.CC | 4.11 ± 0.09 | -0.88 ± 0.03
CCC(N)(O)C=S | CC.N=C(O)C=S | 4.25 ± 0.02 | 0.53 ± 0.02
CC[C@@](C)(NN)[C@@H](C)CO | C/C(=N/N)C(C)CO.CC | 4.27 ± 0.03 | 0.21 ± 0.03
CCC(=N)/C(Cl)=N\N | CC.N#C/C(Cl)=N\N | 4.47 ± 0.02 | 0.61 ± 0.02
CN1CC(C)(C)C(Cl)=C1Cl | CC.CC1=C(Cl)C(Cl)=NC1 | 4.62 ± 0.09 | 0.25 ± 0.03